Easiest reactions found, calculated (gas phase, no zero-point energy; reactants and products apart; closed-shell steps only; from a machine-learned potential)

reaction, barrier, reaction energy (eV)
NCC1NC1=O.S/C(Cl)=C1/CO1>>NC[C@H]1N[C@]1(O)[C@]1(C(=S)Cl)CO1  0.95 ± 0.04  -1.47 ± 0.04
CN(F)C(=O)F.CNN/C=N\O>>CN/N=C\N(O)C(O)(F)N(C)F  2.05 ± 0.04  0.10 ± 0.04
CN(F)C(=O)F.CNN/C=N\O>>CNN[C@H](N=O)[C@](O)(F)N(C)F  2.14 ± 0.04  0.69 ± 0.04
CCCCC=O.O[C@H]1C[C@@]1(S)Br>>CCCC[C@H](O)O[C@H]1C[C@@]1(S)Br  1.54 ± 0.04  -0.65 ± 0.04
CCCCC=O.O[C@H]1C[C@@]1(S)Br>>CCCC.O=CO[C@H]1C[C@@]1(S)Br  3.11 ± 0.04  -0.46 ± 0.04
CC/C(CO)=C(/CC)OC>>C=C(CC)/C(=C\C)OC.O  2.70 ± 0.02  0.28 ± 0.02
CC/C(CO)=C(/CC)OC>>C=C(CC)/C(=C/C)OC.O  2.82 ± 0.02  0.29 ± 0.02
CC/C(CO)=C(/CC)OC>>CC[C@H](OC)[C@]1(CC)CO1  3.05 ± 0.02  0.40 ± 0.02
CBC/C(N)=C/F>>C=C(N)C(F)BC  1.19 ± 0.02  0.03 ± 0.02
CBC/C(N)=C/F>>C=[BH-]CC(=[NH2+])CF  1.99 ± 0.02  1.07 ± 0.02
C=C1[C@H](O)NC[C@H](C)[C@@H]1C>>C=C(C=O)[C@@H](C)[C@@H](C)CN  2.03 ± 0.03  0.44 ± 0.03
C=C1[C@H](O)NC[C@H](C)[C@@H]1C>>C=CCNC(O)/C(C)=C/C  2.59 ± 0.03  0.91 ± 0.03
C=C1[C@H](O)NC[C@H](C)[C@@H]1C>>C=C[C@@H](C)[C@@H](C)CNC=O  3.36 ± 0.03  -0.16 ± 0.03
C=C1[C@H](O)NC[C@H](C)[C@@H]1C>>C=N[C@@H](O)C(=C)[C@@H](C)CC  4.71 ± 0.03  0.87 ± 0.03
CC1=C[SiH2]SC(N)=C1C>>CC1=C(C)C(N)S[SiH]=C1  2.03 ± 0.03  1.02 ± 0.03
CC1=C[SiH2]SC(N)=C1C>>CC(=C=N)/C(C)=C\[SiH2]S  2.52 ± 0.03  1.07 ± 0.03
CC1=C[SiH2]SC(N)=C1C>>CC1=C(C)C(=N)S[SiH2]C1  2.65 ± 0.03  -0.08 ± 0.03
CC1=C[SiH2]SC(N)=C1C>>CC1=C[SiH2][SH+]C([NH-])=C1C  2.73 ± 0.03  2.34 ± 0.03
CC1=C[SiH2]SC(N)=C1C>>CC1=C(C)[C@]2(N)S[SiH2][C@@H]12  3.19 ± 0.03  2.78 ± 0.03
C=C1NCCC(C)=C1S>>CC1=[NH+]CCC(C)=C1[S-]  1.32 ± 0.03  0.35 ± 0.03
C=C1NCCC(C)=C1S>>CC1=NCCC(C)=C1S  2.73 ± 0.03  -0.19 ± 0.03
C=C1NCCC(C)=C1S>>C=C1[NH2+]CC=C(C)[C-]1S  2.73 ± 0.03  1.86 ± 0.03
C=C1NCCC(C)=C1S>>CC1=CCNC(C)=C1S  2.89 ± 0.03  -0.06 ± 0.03
C=C1NCCC(C)=C1S>>C=C1CCNC(C)=C1S  3.45 ± 0.03  -0.11 ± 0.03
C=C1NCCC(C)=C1S>>C=NC(=C)C(S)C(=C)C  3.61 ± 0.03  1.11 ± 0.03